Calculated reaction energies (gas phase, no zero-point energy; reactants and products apart; ±0.8 kcal/mol)

Start: CC(=O)/C=N/OC(=O)CC#N

| product | reaction energy (kcal/mol) |
|---|---|
| CC(=O)C#N.N#CCC(=O)O | -28.0 |
| CC(O)=C=NOC(=O)CC#N | 27.9 |
| CC(=O)/C=N/OC(=O)C=C=N | 18.4 |

Start: C#CC1=CN1.OC1=C(Cl)N(O)O1

| product | reaction energy (kcal/mol) |
|---|---|
| C#C[C@@]1([C@]2(O)ON(O)[C@H]2Cl)C=N1 | -68.2 |